Calculated reactions, lowest barriers found (gas phase, electronic energies; reactants and products apart; from a machine-learned potential)

Reactant: C=CN(OC)C(N)=O
Product: C/C=N/C(N)=O.C=O
Barrier: 33.2 ± 0.6 kcal/mol
Reaction energy: -23.1 ± 0.6 kcal/mol

Reactant: C=CN(OC)C(N)=O
Product: C/C=N/OC.N=C=O
Barrier: 45.4 ± 0.6 kcal/mol
Reaction energy: 9.4 ± 0.6 kcal/mol

Reactant: C=CN(OC)C(N)=O
Product: C=C/N=C(/N)O.C=O
Barrier: 52.3 ± 0.6 kcal/mol
Reaction energy: -7.3 ± 0.6 kcal/mol

Reactant: C=CN(OC)C(N)=O
Product: COC1(N)N=CCO1
Barrier: 57.0 ± 0.6 kcal/mol
Reaction energy: -21.7 ± 0.6 kcal/mol

Reactant: C=CN(OC)C(N)=O
Product: C/C=N\OC.N=C=O
Barrier: 59.1 ± 0.6 kcal/mol
Reaction energy: 9.6 ± 0.6 kcal/mol

Reactant: CCN(OC)C(=O)Cl
Product: C=O.CC/N=C(/O)Cl
Barrier: 50.2 ± 0.6 kcal/mol
Reaction energy: -9.5 ± 0.6 kcal/mol

Reactant: CCN(OC)C(=O)Cl
Product: C=O.CC/N=C(\O)Cl
Barrier: 55.9 ± 0.6 kcal/mol
Reaction energy: -4.0 ± 0.6 kcal/mol

Reactant: CCN(OC)C(=O)Cl
Product: C=C.CO/N=C(/O)Cl
Barrier: 58.5 ± 0.6 kcal/mol
Reaction energy: 35.5 ± 0.6 kcal/mol

Reactant: CCN(OC)C(=O)Cl
Product: C=C.CO/N=C(\O)Cl
Barrier: 64.3 ± 0.6 kcal/mol
Reaction energy: 33.0 ± 0.6 kcal/mol

Reactant: CCN(OC)C(=O)Cl
Product: C/C=N/C(=O)Cl.CO
Barrier: 64.4 ± 2.1 kcal/mol
Reaction energy: -12.9 ± 0.6 kcal/mol

Reactant: CCN(OC)C(=O)Cl
Product: CCN=C=O.COCl
Barrier: 79.3 ± 2.1 kcal/mol
Reaction energy: 17.0 ± 0.6 kcal/mol

Reactant: CCN(OC)C(=O)Cl
Product: C=C.CONC(=O)Cl
Barrier: 80.5 ± 0.6 kcal/mol
Reaction energy: 24.2 ± 0.6 kcal/mol

Reactant: CC(=O)C#N.O=C=O
Product: C=C(C#N)OC(=O)O
Barrier: 53.4 ± 0.6 kcal/mol
Reaction energy: 16.3 ± 0.6 kcal/mol

Reactant: CC(=O)C#N.O=C=O
Product: N#CC(=O)CC(=O)O
Barrier: 82.3 ± 0.6 kcal/mol
Reaction energy: 10.0 ± 0.6 kcal/mol